Isomers, calculated energies in eV (gas phase, electronic energies; best shapes found; machine-learned potential, ±0.02 eV)

isomer,energy
O[Si]1(Br)CC=CSC1,0.00
OC[Si]1(Br)C=CSC1,1.69
Br[Si@@]12CO[C@@H]1CSC2,2.41